Calculated relative energies of isomers, kJ/mol (gas phase, electronic energies; best shapes found)

isomer,energy
N#C/C=N/C1C=NSS1,0
N#CC1=N[C@@H]2SSN[C@H]12,30 ± 3
N#CC1=NCSSN=C1,49 ± 3
N#CC(/C=[NH+]\[S-])=N/C=S,121 ± 3
[NH+]#CC1=N[C@@H]2SS[N-][C@H]12,283 ± 9

isomer,energy
C1=C2CNSC2=NCC1,0
C=Cc1c[nH]s/c1=N\C,35 ± 3
C1N=C2SNC[C@@]23C[C@@H]13,70 ± 3
C=CC1=C(N=C)SNC1,87 ± 3
C=CC(C=N)C(=S)N=C,105 ± 3
[CH]/N=C1\SNC\C1=C\C,215 ± 3
C=CC(=C=[N+]=C)CN[S-],337 ± 9

isomer,energy
CC1C=CP(C)CC1,0
C=CP(C)C/C=C/C,89 ± 2
C=CC(C)C/C=P/C,108 ± 2

isomer,energy
CC(C)/C(O)=N/CS,0
C=NC(O)(S)C(C)C,49 ± 2
CC(C)C1(O)SN1C,97 ± 2
C=[NH+]C(O)([S-])C(C)C,117 ± 2

isomer,energy
C[C@@]1(Cl)CC[C@@H](S)S1,0
CCC(C)(Cl)SC=S,55 ± 2
CC[C-](C)[S+](Cl)C=S,214 ± 2

isomer,energy
C=COC(F)C#N,0
C=NC1=COC1F,104 ± 2
F[C@@H]1O[C@H]2CN=C12,230 ± 2

isomer,energy
C[C@@]1(N)O[C@H](F)N=C1N,0
CC(=O)C(N)(N)/N=C/F,86 ± 3
C=C(O)C(N)(N)/N=C/F,131 ± 3
C[C@@]1(O)N[C@@]1(N)/N=C/F,164 ± 3

isomer,energy
COC[O-],0
CCO[O-],225 ± 1
[CH2-]COO,306 ± 1

isomer,energy
O=NC1=C(S)SCC1F,0
C=C(F)/C(=N\O)C(=S)S,26 ± 3
C/C(F)=C(\N=O)C(=S)S,67 ± 3
C=C(F)C(N=O)=C(S)S,93 ± 3

isomer,energy
CC(C)C(=N)N=C=N,0
CC(C)C(=N)C1N=N1,152 ± 2
CC(C)C(=N)C1=NN1,223 ± 2
CC(C)/N=C(/[NH-])C#[NH+],248 ± 2